Computed reactions and their energies (gas phase, electronic energies; relative to separate molecules; ±4 kJ/mol)

reactant: C=C(CC)PC.CCCOC=O
product: CCCOC(O)C/C(CC)=P/C
reaction energy: -10 kJ/mol

reactant: C=C(CC)PC.CCCOC=O
product: C=C(CC)P(C)OCOCCC
reaction energy: -45 kJ/mol

reactant: C=C(CC)PC.CCCOC=O
product: CC[C@@H](C[C@H](C)COC=O)PC
reaction energy: -88 kJ/mol

reactant: C=N/N=C/O.O=C1CC=C1Cl
product: C=NN(C=O)[C@@H]1CC(=O)[C@H]1Cl
reaction energy: -117 kJ/mol

reactant: C=N/N=C/O.O=C1CC=C1Cl
product: C=NN(C=O)C1(Cl)CCC1=O
reaction energy: -115 kJ/mol

reactant: C=N/N=C/O.O=C1CC=C1Cl
product: C=NN(CO)C1(Cl)C=CC1=O
reaction energy: -29 kJ/mol

reactant: CCC(C)(N)Br.CSB1OC1C
product: CCOB(CC(N)(Br)CC)SC
reaction energy: -179 kJ/mol